Lowest calculated barriers found (electronic energies, gas phase; products apart; closed-shell steps only)

From C=C=C(C)C1NO1

| product | barrier (kcal/mol) | reaction energy (kcal/mol) |
|---|---|---|
| C=C=C(C)/C=[NH+]/[O-] | 40 ± 2 | -9 ± 1 |
| C=C=C(C)C(N)=O | 41 ± 2 | -72 ± 1 |
| CC#CCNC=O | 42 ± 1 | -59 ± 1 |
| CC#CCOC=N | 43 ± 1 | -43 ± 1 |

From CCC(C)C(C)(C)OO

| product | barrier (kcal/mol) | reaction energy (kcal/mol) |
|---|---|---|
| CCC(C)C(C)(C)[OH+][O-] | 52 ± 1 | 42 ± 1 |

From CC(=S)C1(N)COC1=O

| product | barrier (kcal/mol) | reaction energy (kcal/mol) |
|---|---|---|
| CC(=S)C(=N)CO.[C-]#[O+] | 51 ± 1 | 8 ± 1 |
| C=O.CC(=S)C(N)=C=O | 52 ± 1 | 29 ± 1 |
| CC(=S)[C@@]12CO[C@]1(O)N2 | 73 ± 1 | 37 ± 1 |

From CCC(C)([SiH3])C=S

| product | barrier (kcal/mol) | reaction energy (kcal/mol) |
|---|---|---|
| CC/C(C)=C/S[SiH3] | 22 ± 1 | -16 ± 1 |
| CC[C@@]1(C)[SiH2][C@H]1S | 44 ± 1 | 11 ± 1 |
| C/C([SiH3])=C\S.C=C | 49 ± 1 | 25 ± 1 |
| CCC1(C)CS[SiH2]1 | 51 ± 1 | -25 ± 1 |
| C=C([SiH3])CC.C=S | 66 ± 1 | 30 ± 1 |